Easiest reactions found, calculated (electronic energies, gas phase; relative to separate molecules; machine-learned potential)

reaction, barrier, reaction energy (kcal/mol)
C=C(Cl)CC=N.C=NCC#CC >> C=C=C(CN=C)CC(Cl)CC=N  34.1 ± 0.8  -23.5 ± 0.8
C=C(O)/C=C\C.O=C1CC=CC1 >> C/C=C\C(=O)CC1CCC(=O)C1  25.4 ± 0.5  -34.2 ± 0.5
C=C(O)/C=C\C.O=C1CC=CC1 >> C=C(O)[C@H](CC)[C@H]1C=CC(=O)C1  41.1 ± 2.1  -26.9 ± 0.5
C=C(O)/C=C\C.O=C1CC=CC1 >> C=C(O)[C@H](CC)[C@@H]1[C@H]2CC(=O)[C@H]21  84.8 ± 2.1  +3.4 ± 0.5